Calculated reaction energies (gas phase, electronic energies; relative to the pair in contact; products in contact; machine-learned potential, ±0.9 kcal/mol)

O=C1C=C(Oc2ccccc2)C(=O)O1.[BH4-]
  B.O=C1CC(Oc2ccccc2)=C([O-])O1   ΔE 9 kcal/mol  (hydrogen transfer between molecules)
  B.O=C1C=C([O-])C(=O)O1.c1ccccc1   ΔE -18 kcal/mol
COCC1=CC(=O)OC1=O.C[S-]
  COCC1=C([O-])OC(=O)C1SC   ΔE -11 kcal/mol  (addition)
CC#[O+].CC1=CC(=O)OC1=O
  CC1=CC(=O)OC12OC(C)=[O+]2   ΔE 16 kcal/mol  ([2+2] cycloaddition)